Calculated relative energies of isomers, kcal/mol (gas phase, electronic energies; best shapes found; machine-learned potential, ±0.6 kcal/mol)

CC(=C=O)/C=C/C[SiH3]  0
CC1=CC(C[SiH3])C1=O  1
C/C(C=O)=C/C1C[SiH2]1  8
CC1=C(O)C1/C=C/[SiH3]  39

---

CC(=O)C(=[NH2+])CCCO  0
[NH2+]=C(CCCO)C1CO1  20
[NH3+][C@]1([C@@H]2CO2)CCCO1  25

---

CC(=[NH2+])CC(=O)O  0
CC(=[NH2+])C=C(O)O  6
CC1([NH3+])CC(=O)O1  31

---

NC1CC(=O)CCN1  0
NC1C=C(O)CCN1  11
N=CCC(=O)CCN  13
C=NC(N)CC(C)=O  15
O[C@]12CCN[C@H](C1)N2  21
CC(N)NCC=C=O  26
N[C@H]1C[C@]2(O)CCN12  38
NC1C=C([O-])CC[NH2+]1  41
[NH3+]C1C=C([O-])CCN1  51